Computed reactions, easiest found (electronic energies, gas phase; relative to separate molecules; machine-learned potential, ±1.9 kJ/mol)

reaction, barrier, reaction energy (kJ/mol)
C1=CC(C2CCC2)CC1.O=CO>>O=CO[C@@H]1CCC[C@@H]1C1CCC1  133  -66
C1=CC(C2CCC2)CC1.O=CO>>OCO[C@@H]1C=CC[C@H]1C1CCC1  224  42
C#CCC1C=CCC1.O=CO>>C#CC[C@@H]1CC[C@@H](OC=O)C1  137  -68
C#CCC1C=CCC1.O=CO>>O=CO/C=C/CC1C=CCC1  153  -108
C#CCC1C=CCC1.O=CO>>OC(O)C=C=CC1C=CCC1  160  -3
C#CCC1C=CCC1.O=CO>>C#CC[C@@H]1CC=C[C@H]1C(O)O  172  -19